Computed reactant, transition state and product (electronic energies, gas phase; from a machine-learned potential, ±4 kJ/mol)

CO/C(CC(F)(F)F)=N\Cc1cccs1 → C.O=C(CC(F)(F)F)/N=C/c1cccs1 (loss of methane)

Start (Å)
C -0.54 -2.38 1.07
C -0.41 -0.88 1.01
O -0.76 -0.31 2.19
C 0.12 0.67 2.74
N -0.06 -0.33 -0.07
C -0.06 1.12 -0.18
C 0.63 -3.03 1.76
F 0.84 -2.54 2.99
F 1.77 -2.85 1.08
F 0.44 -4.34 1.88
C -0.14 1.52 -1.62
C -0.01 0.73 -2.73
C -0.11 1.47 -3.94
C -0.32 2.80 -3.74
S -0.40 3.16 -2.06
H -1.44 -2.64 1.64
H -0.60 -2.79 0.07
H -0.18 1.68 2.47
H 1.14 0.49 2.41
H 0.07 0.55 3.82
H -0.89 1.56 0.38
H 0.87 1.52 0.25
H 0.16 -0.33 -2.66
H -0.03 1.03 -4.93
H -0.44 3.58 -4.46

Saddle point (Å), 256 kJ/mol above the start
C -0.88 -2.42 1.45
C -0.87 -0.94 1.17
O -0.73 -0.13 2.14
C 0.98 1.11 1.84
N -0.90 -0.56 -0.09
C -0.79 0.82 -0.21
C 0.44 -2.91 1.98
F 0.71 -2.46 3.21
F 1.46 -2.54 1.20
F 0.46 -4.25 2.04
C -0.43 1.32 -1.55
C 0.02 0.61 -2.62
C 0.31 1.43 -3.74
C 0.08 2.75 -3.49
S -0.50 3.00 -1.90
H -1.64 -2.67 2.19
H -1.09 -2.96 0.53
H 0.81 2.18 1.83
H 1.74 0.75 1.16
H 1.01 0.67 2.82
H -1.59 1.38 0.29
H 0.06 1.09 0.59
H 0.12 -0.47 -2.60
H 0.66 1.06 -4.69
H 0.21 3.59 -4.16

Product (Å), -47 kJ/mol from the start
C -1.41 -2.60 1.40
C -1.07 -1.13 1.34
O -1.13 -0.41 2.31
C 1.56 2.07 1.51
N -0.63 -0.71 0.07
C -0.89 0.52 -0.22
C -0.20 -3.46 1.67
F 0.39 -3.14 2.81
F 0.71 -3.38 0.70
F -0.57 -4.75 1.75
C -0.42 1.11 -1.45
C 0.37 0.54 -2.42
C 0.66 1.43 -3.48
C 0.09 2.66 -3.29
S -0.80 2.74 -1.84
H -2.11 -2.76 2.21
H -1.84 -2.93 0.45
H 1.05 2.98 1.20
H 1.93 1.55 0.63
H 2.40 2.33 2.15
H -1.47 1.14 0.46
H 0.87 1.43 2.05
H 0.72 -0.48 -2.35
H 1.27 1.18 -4.34
H 0.14 3.52 -3.94

Changing bonds at start, saddle and product (Å; atoms numbered as listed): O3–C4 1.43, 2.14, 3.75; C6–H22 1.09, 1.20, 3.01; C4–H22 2.74, 1.55, 1.09